Calculated reaction path (gas phase, no zero-point energy; from a machine-learned potential, ±0.4 kcal/mol)

CCCCC=C=C(O)O → CCCC/C=C/C(=O)O ([1,3] hydrogen shift)

Reactant (Å):
C -0.963 -2.349 -1.808
C -0.590 -1.298 -0.773
C 0.843 -1.455 -0.286
C 1.237 -0.445 0.793
C 1.196 0.972 0.290
C 0.465 1.932 0.802
C -0.293 2.876 1.298
O -1.575 3.151 0.904
O 0.097 3.728 2.274
H -0.879 -3.353 -1.390
H -0.299 -2.294 -2.670
H -1.984 -2.219 -2.164
H -1.268 -1.360 0.082
H -0.719 -0.301 -1.197
H 1.525 -1.361 -1.137
H 0.982 -2.465 0.108
H 2.253 -0.664 1.128
H 0.579 -0.540 1.657
H 1.833 1.186 -0.568
H -1.827 2.512 0.235
H -0.669 4.263 2.500

Transition state (Å), 32.5 kcal/mol above it:
C -0.577 -2.182 -2.108
C -0.525 -1.322 -0.854
C 0.816 -1.423 -0.140
C 0.851 -0.653 1.185
C 0.732 0.823 0.991
C -0.363 1.538 1.309
C -0.427 2.941 1.025
O -1.650 3.311 1.105
O 0.517 3.807 0.755
H -0.426 -3.234 -1.864
H 0.201 -1.891 -2.814
H -1.538 -2.092 -2.613
H -1.317 -1.624 -0.164
H -0.726 -0.280 -1.107
H 1.610 -1.059 -0.799
H 1.038 -2.474 0.061
H 1.794 -0.868 1.694
H 0.036 -0.991 1.825
H 1.593 1.311 0.527
H -1.818 2.195 1.399
H 0.122 4.684 0.665

Product (Å), at -45.5 kcal/mol:
C -0.366 -2.136 -2.202
C -0.502 -1.337 -0.915
C 0.766 -1.376 -0.074
C 0.650 -0.579 1.227
C 0.526 0.888 0.980
C -0.511 1.639 1.365
C -0.615 3.082 1.100
O -1.549 3.765 1.442
O 0.440 3.593 0.427
H -0.143 -3.181 -1.991
H 0.440 -1.743 -2.821
H -1.283 -2.102 -2.789
H -1.331 -1.730 -0.323
H -0.755 -0.301 -1.147
H 1.606 -0.989 -0.660
H 1.009 -2.413 0.167
H 1.543 -0.754 1.832
H -0.208 -0.931 1.804
H 1.336 1.365 0.439
H -1.351 1.222 1.901
H 0.243 4.531 0.314

Changing bonds at start, saddle and product (Å; atoms numbered as listed): O8–H20 0.96, 1.17, 2.59; C6–H20 2.43, 1.60, 1.08